[R]COC(=O)OC with phosphine (addition): calculated barriers against R (gas phase, no zero-point energy; relative to separate molecules; closed-shell steps only; lowest routes found; from a machine-learned potential)

R = silyl: COC(=O)OC[SiH3].P → COC(O)(P)OC[SiH3]

R,barrier / kJ/mol,reaction energy / kJ/mol
tert-butyl,239 ± 3,+50 ± 3
methoxycarbonyl,260 ± 3,+50 ± 3
hydroxy,259 ± 2,+57 ± 2
H,241 ± 2,+54 ± 2
2-thienyl,250 ± 4,+56 ± 4
silyl,251 ± 2,+52 ± 2
vinyl,247 ± 3,+52 ± 3
methylsulfinyl,244 ± 3,+21 ± 3
propynyl,243 ± 3,+54 ± 3
cyano,256 ± 3,+45 ± 3
amino,246 ± 2,+61 ± 2
4-fluorophenyl,243 ± 4,+57 ± 4
trifluoromethoxy,273 ± 4,+47 ± 4
cyclobutyl,238 ± 3,+52 ± 3